Isomers, calculated energies in eV (gas phase, electronic energies; best shapes found; ±0.016 eV)

isomer,energy
C=CC(=O)C1CC=CO1,0.00
C=C=C1O[C@H]2CC[C@@H]1O2,0.74
C=C=C1OC=CCC1O,1.00
C=C1C(=O)C1CCC=O,1.41